Loss of hydrogen sulfide, calculated (electronic energies, gas phase; products apart; closed-shell steps only)

(barrier, reaction energy; kJ/mol)
CCOC1=CN(S)C(C)O1>>CCOc1cnc(C)o1.S  140 ± 9  -80 ± 3
C[C@@]1(S)C[C@H](Cl)SCN1>>CC1=NCSC(Cl)C1.S  165 ± 3  +48 ± 3
SC1OCC=C1Br>>Brc1ccoc1.S  175 ± 2  +10 ± 2
C=C(S)C(N)S>>C=C(S)C=N.S  193 ± 2  +61 ± 2
CCC[SiH](C)C#CNCS>>C=NC#C[SiH](C)CCC.S  223 ± 3  +80 ± 3
C[Si](C)(C)CC(=O)S>>C[Si](C)(C)C=C=O.S  239 ± 2  +102 ± 2
CP(C)CC(=O)S>>CP(C)C=C=O.S  252 ± 2  +105 ± 2
C=C1CCC(S)O1>>C=C1CC=CO1.S  256 ± 2  +84 ± 2
O=CCC(=O)S>>O=C=CC=O.S  259 ± 2  +94 ± 2
O=C(S)CB(O)O>>O=C=CB(O)O.S  265 ± 2  +89 ± 2
O=C(S)CCl>>O=C=CCl.S  277 ± 2  +152 ± 1
NCC(=O)S>>O=C1CN1.S  301 ± 1  +184 ± 1
CC[C@@H](S)[C@](C)(F)OC>>C/C=C/C(C)(F)OC.S  301 ± 3  +85 ± 3
C[C@@H](CS)S[C@H]1[C@@H]2OCN21>>C=C(C)S[C@H]1[C@@H]2OCN21.S  308 ± 3  +85 ± 3
CC(C)CC(=O)S>>CC1CC(=O)C1.S  348 ± 2  +126 ± 2